Reactions found by calculation (electronic energies, gas phase; products apart; machine-learned potential, ±0.7 kcal/mol)

C=C[C@:1](C)(N=[O:2])[C@:3](C)(F)[NH2:4] → C=C/[C:1](C)=N/[OH:2].C[C:3](F)=[NH:4] (fragmentation): broken C1–C3, N4–H5; formed O2–H5; ΔE = -4.0 kcal/mol, barrier 34.6 kcal/mol

C=C[C@:1](C)(N=[O:2])[C@@:3](N)(F)[CH3:4] → C=C/[C:1](C)=N/[OH:2].N[C:3](F)=[CH2:4] (fragmentation): broken C1–C3, C4–H5; formed O2–H5; ΔE = 7.6 kcal/mol, barrier 37.2 kcal/mol

C=C[C@:1](C)(N=[O:2])[C@@:3](N)(F)[CH3:4] → C=C/[C:1](C)=N\[OH:2].N[C:3](F)=[CH2:4] (fragmentation): broken C1–C3, C4–H5; formed O2–H5; ΔE = 8.2 kcal/mol, barrier 40.8 kcal/mol

C[C@](N)(F)[C@@:3](C)(N=[O:4])[CH:2]=[CH2:1] → CC(N)(F)/[C:3](C)=N/[OH:4].[CH:1]#[CH:2] (loss of acetylene): broken C1–H5, C2–C3; formed O4–H5; ΔE = 22.0 kcal/mol, barrier 62.1 kcal/mol

C[C@](N)(F)[C@@:3](N=[O:5])([CH:2]=[CH2:1])[CH3:4] → C[C@](N)(F)[C:3]1=N[O:5][CH2:1][C@@H:2]1[CH3:4] (rearrangement): broken C3–C4; formed C1–O5, C2–C4; ΔE = -26.6 kcal/mol, barrier 70.3 kcal/mol

C=C[C@]1(CC)C[O:1][C@@:2]1(N)[OH:3] → C=CC(CC)(C[OH:1])[C:2](N)=[O:3] (rearrangement): broken O1–C2, O3–H4; formed O1–H4; ΔE = -24.5 kcal/mol, barrier 29.2 kcal/mol

C=C[C@:1]1(CC)[CH2:2][O:3][C@@:4]1(N)O → C=C[C:1](CC)=[CH2:2].N[C:4](O)=[O:3] (retro-[2+2] cycloaddition): broken C1–C4, C2–O3; ΔE = -20.8 kcal/mol, barrier 43.6 kcal/mol